Computed reactions, easiest found (gas phase, no zero-point energy; relative to separate molecules; products in contact; closed-shell steps only; ±0.7 kcal/mol)

CSc1ccc(S(C)=O)[nH]1

| product | reaction energy (kcal/mol) | barrier (kcal/mol) | kind |
|---|---|---|---|
| CSC1=NC(S(C)=O)C=C1 | 7.8 | 52.4 | [1,5] hydrogen shift |
| [CH2-][S+](O)c1ccc(SC)[nH]1 | 27.0 | 52.8 | [1,3] hydrogen shift |
| CSOC1(SC)C=C[C]N1 | 55.1 | 67.6 | [2,4] sigmatropic shift |
| CSC1=CCC2(CS2=O)N1 | 17.6 | 73.6 |  |

CC(C)(C=O)C=C(CN)CN

| product | reaction energy (kcal/mol) | barrier (kcal/mol) | kind |
|---|---|---|---|
| CC1(C)C=C(CN)[C@H](N)[C@@H]1O | -15.2 | 71.5 |  |

C[C@H]1S[C@@H]1CBr.NC1=CSCO1

| product | reaction energy (kcal/mol) | barrier (kcal/mol) | kind |
|---|---|---|---|
| C[C@@H](NC1=CSCO1)[C@H](S)CBr | -13.8 | 41.0 |  |
| C[C@@H]1[C@@H](CBr)S[C@]2(N)OCS[C@H]12 | -39.6 | 44.1 |  |
| C[C@H]1S[C@]2(N)OCS[C@@H]2[C@@H]1CBr | -38.2 | 47.6 |  |

FC(F)(F)OC(Cl)C[S-]

| product | reaction energy (kcal/mol) | barrier (kcal/mol) | kind |
|---|---|---|---|
| FC(F)(F)OC1CS1.[Cl-] | -7.8 | 8.1 | loss of chloride |
| FC(F)(F)O[C-](Cl)CS | 29.9 | 39.1 | [1,3] hydrogen shift |